[1,2] hydrogen shift, calculated barrier and reaction energy (gas phase, electronic energies; closed-shell steps only; ±2 kJ/mol)

barrier, reaction energy in kJ/mol
CCC[C@](O)(P)[C@H](C)NO | CCC[C@](O)(P)[C@H](C)[NH2+][O-] | 210 | 52
CC([SiH3])/C(CN)=N\S | CC([SiH3])/C(CN)=[NH+]\[S-] | 200 | 1
CC1=CC=NOC1 | CC1=C[C]NOC1 | 313 | 146
FC1C=CN1 | FC1=[NH+][CH-]C1 | 261 | 137
CC1C=NN(C)CN1C | CC1C=N[NH+](C)[CH-]N1C | 352 | 247
CN1CCC(CCl)C1 | C[NH+]1[CH-]C(CCl)CC1 | 331 | 241